[4+2] cycloaddition: 10 computed examples (electronic energies, gas phase; relative to separate molecules; ±0.8 kcal/mol)

(reaction energy, barrier; kcal/mol)
C=CC(=C)C.CC(=O)OC1CS1>>CC1=CC[C@](C)(O[C@@H]2CS2)OC1  -10.3  39.9
CC(=O)C1CS1.c1ccncc1>>C[C@]1([C@H]2CS2)O[C@H]2C=C[C@@H]1C=N2  18.8  38.6
C=CC1CS1.c1ccoc1>>C1=C[C@H]2O[C@@H]1C[C@H]2[C@@H]1CS1  -12.8  23.1
C=CC=C.CC(=O)C1CS1>>C[C@]1([C@H]2CS2)CC=CCO1  -19.9  31.7
C=C(C)C1CS1.C=CC=C>>C[C@]1([C@H]2CS2)CC=CCC1  -42.6  23.8
CC#CC1CS1.Nc1ccccc1>>CC1=C([C@H]2CS2)[C@@]2(N)C=C[C@@H]1C=C2  -1.3  37.7
c1ccncc1.c1csc(C2CS2)c1>>C1=C[C@H]2[C@H]3C=C[C@H](C=N3)[C@@]2([C@H]2CS2)S1  13.3  40.5
C=P.Fc1ccc(C2CS2)cc1>>F[C@@]12C=C[C@@]([C@H]3CS3)(C=C1)CP2  -4.5  20.3
C=P.Clc1ccc(C2CS2)cc1>>Cl[C@@]12C=C[C@@]([C@H]3CS3)(C=C1)CP2  -5.5  20.1
C1=CCC=C1.N#CC1CS1>>C1=C[C@@H]2C[C@H]1C([C@H]1CS1)=N2  -8.3  25.9